Easiest reactions found, calculated (gas phase, no zero-point energy; reactants and products apart; closed-shell steps only)

Reactions of [SiH3]C1=C2CN12

| product | barrier (kJ/mol) | reaction energy (kJ/mol) | kind |
|---|---|---|---|
| C=C1N=C1[SiH3] | 64 ± 2 | -174 ± 2 | ring opening |
| C1N=C2[SiH2]C12 | 172 ± 2 | -64 ± 2 |  |
| [SiH3]C1=CC=N1 | 185 ± 2 | -108 ± 2 |  |

Reactions of C=C(C)C(OCC)SN

| product | barrier (kJ/mol) | reaction energy (kJ/mol) | kind |
|---|---|---|---|
| CC(C)=CSN.CC=O | 193 ± 3 | 14 ± 3 | loss of acetaldehyde |
| C[C@@H]1O[C@H](SN)C1(C)C | 271 ± 9 | -14 ± 3 |  |
| CCCC(C)(C=O)SN | 352 ± 3 | -84 ± 3 |  |
| CCO[C@@H]1SNC[C@H]1C | 377 ± 3 | -52 ± 3 |  |
| CC1(C)CCOC1SN | 390 ± 3 | -69 ± 3 |  |

Reactions of C#COC1=CN=CC1

| product | barrier (kJ/mol) | reaction energy (kJ/mol) | kind |
|---|---|---|---|
| C#COC1=CCN=C1 | 122 ± 2 | -13 ± 2 | [1,5] hydrogen shift |
| C#COC1C=CN=C1 | 147 ± 2 | 22 ± 2 | [1,5] hydrogen shift |
| C=[C-]/[O+]=C1\C=CN=C1 | 237 ± 9 | 99 ± 9 | [1,5] hydrogen shift |

Reactions of CC1POC=C(N=O)/C1=C/N

| product | barrier (kJ/mol) | reaction energy (kJ/mol) | kind |
|---|---|---|---|
| C[C@@H]1P[C@@]12C(C=O)=NO[C@H]2N | 184 ± 3 | -20 ± 3 |  |

Reactions of CC#CCC(S)Cl

| product | barrier (kJ/mol) | reaction energy (kJ/mol) | kind |
|---|---|---|---|
| CC#CCC=S.Cl | 186 ± 2 | 71 ± 2 | loss of hydrogen chloride |
| C=C=CC.S=CCl | 187 ± 2 | 104 ± 2 |  |
| CC#C/C=C\S.Cl | 191 ± 2 | 47 ± 2 | loss of hydrogen chloride |
| CC#C/C=C/Cl.S | 303 ± 2 | 76 ± 2 | loss of hydrogen sulfide |

Reactions of N[C@@H]1O[C@H](N)C12CCC2

| product | barrier (kJ/mol) | reaction energy (kJ/mol) | kind |
|---|---|---|---|
| N.N=CC1(C=O)CCC1 | 158 ± 3 | 32 ± 3 | loss of ammonia |
| NC=C1CCC1.NC=O | 169 ± 3 | 7 ± 3 | retro-[2+2] cycloaddition |
| N=CC1(C(N)O)CCC1 | 243 ± 3 | -26 ± 3 |  |

Reactions of CCC(C#N)=C(C)C

| product | barrier (kJ/mol) | reaction energy (kJ/mol) | kind |
|---|---|---|---|
| C=C(C)C(=C=N)CC | 277 ± 2 | 114 ± 2 | [1,5] hydrogen shift |
| C=C.CC(C)=C=C=N | 335 ± 2 | 280 ± 2 | loss of ethylene |
| [C-]#[N+]/C(C)=C(/C)CC | 502 ± 3 | 95 ± 2 |  |

Reactions of CBOC(C)F.CN(C=S)SS

| product | barrier (kJ/mol) | reaction energy (kJ/mol) | kind |
|---|---|---|---|
| CB(OC(C)F)SCN(C)SS | 86 ± 4 | -133 ± 4 | addition |
| CBO[C@@](C)(F)[C@@H](S)N(C)SS | 321 ± 4 | -35 ± 4 | addition |
| C.CB(OC(C)F)N(C=S)SS | 323 ± 4 | -152 ± 4 |  |